Hydrogen shift, calculated barrier and reaction energy (gas phase, no zero-point energy; closed-shell steps only; from a machine-learned potential, ±0.6 kcal/mol)

(barrier, reaction energy; kcal/mol)
COC1=CNCCC1=O → COC1=C[NH2+]CC=C1[O-]: 63, +49
CC1=NC(=O)CNC1 → CC1C[NH+]=CC([O-])=N1: 65, +30
CC1CN(C)CCS1 → CC1C[NH+](C)C[CH-]S1: 76, +69
C/C(Cl)=C1\CNCC(F)O1 → C/C(Cl)=C1\C[NH2+]C[C-](F)O1: 76, +74
CC1(F)OCCN/C1=C\N → CC1(F)O[CH-]C[NH2+]/C1=C\N: 82, +78
C1=NC[C@@H]2OC[C@@H]2C1 → C1=NCC2[OH+]C[C-]2C1: 96, +92